Computed activation energies (electronic energies, gas phase; relative to separate molecules)

reaction, barrier (kJ/mol)
C=[O+][O-].FC(F)C1C=CCC1 -> FC(F)[C@H]1CC[C@@H]2COO[C@@H]21 | -6 ± 3
C=[O+][O-].FC(F)C1C=CCC1 -> FC(F)[C@H]1CC[C@H]2OOC[C@H]21 | -4 ± 3
C=[O+][O-].FC(F)C1C=CCC1 -> FC(F)[C@H]1CC[C@@H]2OOC[C@@H]21 | -4 ± 3
C=[O+][O-].FC(F)C1C=CCC1 -> OOCC1=CCCC1C(F)F | 50 ± 3
C=[O+][O-].FC(F)C1C=CCC1 -> C=O.O[C@H]1C=C[C@H](C(F)F)C1 | 85 ± 3
C=[O+][O-].FC(F)C1C=CCC1 -> OOCC1(C(F)F)C=CCC1 | 106 ± 3
C=[O+][O-].FC(F)C1C=CCC1 -> F/C=C1/C=CCC1.OOCF | 136 ± 4
C1=CC(c2ccccc2)CC1.C=[O+][O-] -> c1ccc([C@H]2CC[C@@H]3OOC[C@@H]32)cc1 | 2 ± 2
C1=CC(c2ccccc2)CC1.C=[O+][O-] -> c1ccc([C@H]2CC[C@H]3COO[C@H]32)cc1 | 13 ± 2
C1=CC(c2ccccc2)CC1.C=[O+][O-] -> C1=C[C@H]2COO[C@@]2([C@H]2C=CCC2)C=C1 | 38 ± 2
C1=CC(c2ccccc2)CC1.C=[O+][O-] -> C=O.c1ccc([C@H]2CC[C@@H]3O[C@@H]32)cc1 | 45 ± 3
C#CC1C=CCC1.O=CO -> OC(O)C=C=C1C=CCC1 | 153 ± 2
C#CC1C=CCC1.O=CO -> O=CO/C=C/C1C=CCC1 | 153 ± 2
C#CC1C=CCC1.O=CO -> C#C[C@H]1CC=C[C@@H]1C(O)O | 186 ± 2
C#CC1C=CCC1.O=CO -> C=C(OC=O)C1C=CCC1 | 201 ± 2
C#CC1C=CCC1.O=CO -> O[C@H]1C=C2[C@@H]3[C@H]2CC[C@@H]3O1 | 215 ± 2
C#CC1C=CCC1.O=CO -> OCOC=C=C1C=CCC1 | 225 ± 2
C#CC1C=CCC1.O=CO -> C#C[C@H]1CC=C[C@@H]1OCO | 231 ± 2
C#CC1C=CCC1.O=CO -> O[C@H]1OC=C2[C@@H]3[C@H]1CC[C@H]23 | 261 ± 2
CC(=O)OC1C=CCC1.O=CO -> CC(=O)O[C@H]1CC[C@@H](OC=O)C1 | 136 ± 2
CC(=O)OC1C=CCC1.O=CO -> CC(=O)O[C@H]1CCC[C@H]1OC=O | 152 ± 2
CC(=O)OC1C=CCC1.O=CO -> CC(=O)OC=O.OC1C=CCC1 | 173 ± 2
CC(=O)OC1C=CCC1.O=CO -> CC(=O)O[C@H]1CC=C[C@H]1C(O)O | 179 ± 2
CC(=O)OC1C=CCC1.O=CO -> CC(=O)O[C@H]1CC[C@H](OC=O)C1 | 198 ± 2
CC(=O)OC1C=CCC1.O=CO -> CC(=O)O[C@H]1C=CC[C@H]1C(O)O | 329 ± 2